Isomers by computed energy, kcal/mol (gas phase, electronic energies; best shapes found; machine-learned potential, ±0.6 kcal/mol)

| isomer | energy |
|---|---|
| COC(=O)CP(C)(C)=O | 0.0 |
| CO/C(O)=C/P(C)(C)=O | 12.4 |
| COC(=O)C=P(C)(C)O | 17.3 |
| COP1(C)(C)CC(=O)O1 | 25.3 |
| C=P(C)(C)OC(=O)OC | 36.4 |
| C=P(C)(O)CC(=O)OC | 36.9 |
| C=P1(C)CC(O)(OC)O1 | 58.5 |

| isomer | energy |
|---|---|
| CN1CCCN=C1[SiH2]N | 0.0 |
| C=CCN/C(=N/C)[SiH2]N | 16.6 |
| CN1CCCN/C1=[SiH]\N | 18.2 |